Calculated reactions, lowest barriers found (gas phase, electronic energies; products apart; machine-learned potential, ±3 kJ/mol)

From CC(=O)ONCC(=O)O
1. CC(=O)O.N=CC(=O)O; Ea = 161 kJ/mol; ΔE = -91 kJ/mol  (loss of acetic acid)
2. CC(=O)OC(=O)CNO; Ea = 237 kJ/mol; ΔE = 56 kJ/mol
3. C=N.CC(=O)OC(=O)O; Ea = 256 kJ/mol; ΔE = -55 kJ/mol
4. CC(=O)OCNC(=O)O; Ea = 279 kJ/mol; ΔE = -197 kJ/mol
5. C=C(O)ONCC(=O)O; Ea = 314 kJ/mol; ΔE = 103 kJ/mol  ([1,3] hydrogen shift)
6. CC(=O)ONC=C(O)O; Ea = 315 kJ/mol; ΔE = 83 kJ/mol  ([1,3] hydrogen shift)
7. C=C=O.O=C(O)CNO; Ea = 325 kJ/mol; ΔE = 162 kJ/mol  (loss of ketene)
8. CNOC(C)=O.O=C=O; Ea = 330 kJ/mol; ΔE = -23 kJ/mol  (loss of carbon dioxide)
9. CC(=O)ONC=C=O.O; Ea = 336 kJ/mol; ΔE = 170 kJ/mol  (loss of water)